Retro-[2+2] cycloaddition, calculated (electronic energies, gas phase; closed-shell steps only; from a machine-learned potential)

barrier in kJ/mol
CS[C@@H](Br)[C@@H]1N=C(C)[C@@H]1C | C/C=C\C(Br)SC.CC#N | 229 ± 9
CC1=N[C@@H](N)[C@H]1Cl | CC#N.N/C=C\Cl | 229 ± 2
BOC[C@@H]1C[C@H](C)N1 | BOCC=C.CC=N | 246 ± 9
OCC[C@@H]1C[C@H](O)N1 | C=CO.N=CCCO | 257 ± 9
Cl/C=N\C1=COC1 | C#C/N=C\Cl.C=O | 274 ± 2
C=C(C#N)C(=C)C1COC1 | C=CC(=C)C(=C)C#N.C=O | 284 ± 9